Lowest calculated barriers found (electronic energies, gas phase; relative to separate molecules; products apart, ions in contact; from a machine-learned potential)

{"reactant": "N=C(CF)N=O.S[C@@H]1CN[C@@H]1Br", "reactions_kcal_mol": [{"product": "O/N=C(/CF)N[C@]1(Br)NC[C@H]1S", "barrier": 34.7, "reaction_energy": -36.8, "error": 2.2, "type": "addition"}]}
{"reactant": "CC1=CNNC(=S)O1", "reactions_kcal_mol": [{"product": "CC1=CNN=C(S)O1", "barrier": 35.6, "reaction_energy": 3.4, "error": 0.6, "type": "[1,3] hydrogen shift"}, {"product": "CC(=O)C=N.N=C=S", "barrier": 42.3, "reaction_energy": -12.3, "error": 0.6, "type": "retro-[4+2] cycloaddition"}, {"product": "CC1=CN2NC2(S)O1", "barrier": 60.5, "reaction_energy": 23.2, "error": 0.6}, {"product": "C=C=CNNC(=O)S", "barrier": 64.8, "reaction_energy": 17.6, "error": 0.6}]}
{"reactant": "CC(C)C(S)(S)C#N", "reactions_kcal_mol": [{"product": "CC(C)C(=S)C#N.S", "barrier": 44.4, "reaction_energy": 13.8, "error": 0.6, "type": "loss of hydrogen sulfide"}, {"product": "CC(C)C1(S)N=C1S", "barrier": 63.9, "reaction_energy": 28.5, "error": 2.1}, {"product": "CC(C)C1(S)SC1=N", "barrier": 64.1, "reaction_energy": 11.9, "error": 0.6}, {"product": "C=CC.N=C=C(S)S", "barrier": 66.4, "reaction_energy": 46.6, "error": 0.6, "type": "loss of propene"}, {"product": "CCC.N#CC(=S)S", "barrier": 79.5, "reaction_energy": 17.5, "error": 0.6}]}
{"reactant": "C=C1CC(F)O1.CCSC=C=S", "reactions_kcal_mol": [{"product": "CCS/C=C\\SCC1=CC(F)O1", "barrier": 31.8, "reaction_energy": -13.6, "error": 0.8, "type": "addition"}, {"product": "F[C@@H]1C[C@]2(CCSCC(=S)C2)O1", "barrier": 59.4, "reaction_energy": -47.5, "error": 0.9}]}
{"reactant": "CCC(F)(NN=S)OC", "reactions_kcal_mol": [{"product": "CCC(F)(/N=N/S)OC", "barrier": 30.5, "reaction_energy": 1.2, "error": 0.7, "type": "[1,3] hydrogen shift"}, {"product": "CC/C(=N\\N=S)OC.F", "barrier": 43.4, "reaction_energy": 15.8, "error": 2.1, "type": "loss of hydrogen fluoride"}, {"product": "C/C=C(/NN=S)OC.F", "barrier": 51.8, "reaction_energy": 21.5, "error": 0.6, "type": "loss of hydrogen fluoride"}, {"product": "CC/C(F)=N\\N=S.CO", "barrier": 54.3, "reaction_energy": 29.3, "error": 0.6, "type": "loss of methanol"}, {"product": "CCC(=O)F.CNN=S", "barrier": 74.6, "reaction_energy": -3.9, "error": 0.7}]}
{"reactant": "C=C(CC)SC#CC(=O)Cl", "reactions_kcal_mol": [{"product": "C=C=CC.O=C(Cl)C=C=S", "barrier": 47.5, "reaction_energy": 17.3, "error": 0.7}, {"product": "C#CCC.O=C(Cl)C=C=S", "barrier": 49.2, "reaction_energy": 17.9, "error": 0.7}, {"product": "C=C(Cl)CC.O=C=C=C=S", "barrier": 66.0, "reaction_energy": -0.5, "error": 0.7}, {"product": "C=C1CCC(C(Cl)=C=O)S1", "barrier": 66.1, "reaction_energy": -17.8, "error": 0.7}, {"product": "C=C=CC.O=C(Cl)C#CS", "barrier": 73.5, "reaction_energy": 37.9, "error": 0.7}, {"product": "C=C(CC)OC(Cl)=C=C=S", "barrier": 78.6, "reaction_energy": 14.0, "error": 0.8, "type": "[1,5] shift of a group"}]}
{"reactant": "N/C(F)=C\\[Si](O)(F)S", "reactions_kcal_mol": [{"product": "[NH2+]=C(F)C[Si](O)(F)[S-]", "barrier": 33.7, "reaction_energy": 5.3, "error": 0.6, "type": "[1,3] hydrogen shift"}, {"product": "N=C(F)C[Si](O)(F)S", "barrier": 35.6, "reaction_energy": -3.6, "error": 0.6}, {"product": "N/C(F)=C\\[Si]([O-])(F)[SH2+]", "barrier": 47.0, "reaction_energy": 41.3, "error": 0.6, "type": "[1,3] hydrogen shift"}, {"product": "[NH2+]=C(F)C[Si]([O-])(F)S", "barrier": 50.6, "reaction_energy": 28.8, "error": 0.6, "type": "[1,3] hydrogen shift"}, {"product": "F.N=C=C[Si](O)(F)S", "barrier": 59.9, "reaction_energy": 20.9, "error": 0.6, "type": "loss of hydrogen fluoride"}, {"product": "F.NC#C[Si](O)(F)S", "barrier": 68.9, "reaction_energy": 30.9, "error": 0.6, "type": "loss of hydrogen fluoride"}]}
{"reactant": "CC(=O)C(F)(S)COF", "reactions_kcal_mol": [{"product": "C[C@@]1(O)S[C@]1(F)COF", "barrier": 29.5, "reaction_energy": 7.3, "error": 0.6}, {"product": "C=O.CC(=O)C(F)=[SH+].[F-]", "barrier": 41.6, "reaction_energy": 29.6, "error": 2.1}, {"product": "CC(=O)C(F)(S)C=O.F", "barrier": 42.9, "reaction_energy": -71.8, "error": 0.6, "type": "loss of hydrogen fluoride"}, {"product": "CC(=O)C(=S)COF.F", "barrier": 47.1, "reaction_energy": 11.6, "error": 0.7, "type": "loss of hydrogen fluoride"}]}
{"reactant": "ClC1SC12CC2.F[SiH2]C1CC1", "reactions_kcal_mol": [{"product": "F[Si@@H](S[C@H](Cl)C1CC1)C1CC1", "barrier": 53.9, "reaction_energy": -53.4, "error": 0.8}, {"product": "F[Si@@H](S[C@@H](Cl)C1CC1)C1CC1", "barrier": 57.7, "reaction_energy": -53.4, "error": 2.2}]}
{"reactant": "N=C=C1NC1=O.NSC(=O)O", "reactions_kcal_mol": [{"product": "N=C(OC(=O)SN)C1NC1=O", "barrier": 14.5, "reaction_energy": -39.4, "error": 0.8, "type": "addition"}, {"product": "N#CC1(C(O)(O)SN)NC1=O", "barrier": 17.7, "reaction_energy": -33.7, "error": 0.8, "type": "addition"}, {"product": "N=C=CNC(=O)NSC(=O)O", "barrier": 28.3, "reaction_energy": -62.2, "error": 0.8}, {"product": "N=C(C1=NC1=O)C(O)(O)SN", "barrier": 29.2, "reaction_energy": -16.4, "error": 0.8, "type": "addition"}, {"product": "N=C(OC(O)SN)C1=NC1=O", "barrier": 45.4, "reaction_energy": -10.5, "error": 0.8, "type": "addition"}]}
{"reactant": "CC/C=C(/C)[SiH](C)C(=S)Cl", "reactions_kcal_mol": [{"product": "CC/C=C(/C)[SiH](C)Cl.[C-]#[S+]", "barrier": 28.6, "reaction_energy": 9.3, "error": 0.7}, {"product": "C=C1[C@@H](CC)[C@@](S)(Cl)[Si@@H]1C", "barrier": 58.5, "reaction_energy": 8.5, "error": 0.7}]}
{"reactant": "O=C=C(O)[C@@H]1CC[C@@H]1O", "reactions_kcal_mol": [{"product": "O=CCC/C=C(/O)C=O", "barrier": 34.6, "reaction_energy": -28.1, "error": 0.4}, {"product": "O=C1O[C@H]2CC[C@H]2[C@H]1O", "barrier": 45.2, "reaction_energy": -38.4, "error": 0.4}, {"product": "O=C1O[C@H]2CC[C@H]2[C@@H]1O", "barrier": 46.5, "reaction_energy": -37.4, "error": 0.4}, {"product": "O=C1CCC(O)C=C1O", "barrier": 53.5, "reaction_energy": -46.0, "error": 0.5, "type": "[1,3] shift of a group"}, {"product": "O=C[C@@H]1CC[C@@H]1O.[C-]#[O+]", "barrier": 65.7, "reaction_energy": -16.2, "error": 0.4, "type": "loss of carbon monoxide"}, {"product": "O.O=C=C(O)C1C=CC1", "barrier": 78.2, "reaction_energy": 20.2, "error": 0.4, "type": "loss of water"}, {"product": "O=C=C(O)CCCC=O", "barrier": 78.9, "reaction_energy": -9.6, "error": 0.4}]}